Computed reactions, easiest found (gas phase, electronic energies; products apart; closed-shell steps only)

product, barrier, reaction energy (kcal/mol)

NO[C@]12O[C@H]1CC2=O
C=COC(=C=O)ON	32 ± 1	+9 ± 1
NOC1(O)C=CC1=O	61 ± 1	-21 ± 1

---

C=C1CCOB1N(C)O
C=C1CCON(C)B1O	51 ± 2	-8 ± 1
C=NB1OCCC1=C.O	68 ± 1	-16 ± 1

---

COC1(C)CC=C1C
C=C/C(C)=C(\C)OC	33 ± 1	-8 ± 1
C=O.CC1=C(C)CC1	47 ± 1	+10 ± 1
C=C1CC=C1C.CO	68 ± 1	+18 ± 1
CC1=CC=C1C.CO	81 ± 1	+51 ± 1

---

CC1ONC(=O)CP1F
CC1ON=C(O)CP1F	46 ± 1	+6 ± 1
CC1ONC(=O)C=P1.F	60 ± 1	+37 ± 1
C=CP(F)CC(=O)NO	62 ± 1	+9 ± 1
CC1(O)NC(=O)CP1F	82 ± 1	-47 ± 1

---

CCSCC(=S)Cl
CCSC=C=S.Cl	45 ± 1	+22 ± 1
CCS/C=C(/S)Cl	59 ± 1	+4 ± 1
Cl.S=C1CCSC1	67 ± 1	0 ± 1
C=C.S=C(Cl)CS	70 ± 1	+27 ± 1
C[C@H]1SC[C@@]1(S)Cl	76 ± 1	+1 ± 1

---

CO[C@H]1N(OC)[C@]1(C)N
CO.CO/C=N/C(C)=N	32 ± 1	-44 ± 1